Computed reactions, easiest found (electronic energies, gas phase; reactants and products apart; closed-shell steps only)

Reactions of C=C/C=C\F.CO

| product | barrier (eV) | reaction energy (eV) | kind |
|---|---|---|---|
| C/C=C\C(F)OC | 2.01 ± 0.02 | -0.94 ± 0.02 | addition |
| COC(C)/C=C\F | 2.28 ± 0.02 | -0.67 ± 0.02 | addition |
| C=CCC(F)OC | 2.32 ± 0.02 | -1.01 ± 0.02 | addition |
| CC(/C=C\F)CO | 2.34 ± 0.09 | -1.02 ± 0.02 | addition |
| C=CC(CF)OC | 2.63 ± 0.02 | -0.54 ± 0.02 | addition |

* * *

Reactions of C/C(=C/C(F)F)CF

| product | barrier (eV) | reaction energy (eV) | kind |
|---|---|---|---|
| CC(/C=C/F)=C\F.F | 2.71 ± 0.02 | 0.63 ± 0.02 | loss of hydrogen fluoride |
| CC(F)(/C=C/F)CF | 2.72 ± 0.02 | 0.17 ± 0.02 | [1,3] shift of a group |
| C[C@]1(F)C[C@H]1C(F)F | 3.21 ± 0.09 | 0.11 ± 0.02 |  |
| C=C(C)C=C(F)F.F | 3.22 ± 0.02 | 0.50 ± 0.02 | loss of hydrogen fluoride |
| CC(=C=CF)CF.F | 3.29 ± 0.02 | 1.45 ± 0.02 | loss of hydrogen fluoride |
| C=C(/C=C/F)CF.F | 3.32 ± 0.03 | 0.75 ± 0.02 | loss of hydrogen fluoride |

* * *

Reactions of C=C/C=C/OC.P

| product | barrier (eV) | reaction energy (eV) | kind |
|---|---|---|---|
| C/C=C\C(P)OC | 1.45 ± 0.02 | -0.70 ± 0.02 | addition |
| COC/C=C\CP | 1.76 ± 0.02 | -0.66 ± 0.02 | addition |
| C=CCC(P)OC | 2.02 ± 0.02 | -0.66 ± 0.02 | addition |
| CO/C=C/CCP | 2.26 ± 0.02 | -0.87 ± 0.02 | addition |

* * *

Reactions of CC#C/C(C)=C\Oc1ccccc1

| product | barrier (eV) | reaction energy (eV) | kind |
|---|---|---|---|
| CC1=C=C(C)[C@H]2O[C@]23C=CC=C[C@H]13 | 2.37 ± 0.02 | 1.83 ± 0.02 |  |
| CC(=C=C(C)c1ccccc1)C=O | 2.41 ± 0.09 | -0.89 ± 0.02 | [1,5] shift of a group |

* * *

Reactions of C=CC=C.CCO

| product | barrier (eV) | reaction energy (eV) | kind |
|---|---|---|---|
| C/C=C\CC(C)O | 2.15 ± 0.09 | -1.13 ± 0.01 | addition |
| C/C=C\COCC | 2.18 ± 0.01 | -0.55 ± 0.01 | addition |
| C=CC(C)OCC | 2.32 ± 0.01 | -0.67 ± 0.01 | addition |
| C/C=C\CCCO | 2.36 ± 0.09 | -0.88 ± 0.01 | addition |
| C=CCCOCC | 2.38 ± 0.01 | -0.55 ± 0.01 | addition |
| C/C=C/COCC | 3.02 ± 0.01 | -0.61 ± 0.01 | addition |
| C=CCCC(C)O | 3.79 ± 0.01 | -1.03 ± 0.01 | addition |

* * *

Reactions of C=C/C=C/[SiH3].CBC

| product | barrier (eV) | reaction energy (eV) | kind |
|---|---|---|---|
| C=CCC([SiH3])B(C)C | 0.16 ± 0.03 | -1.34 ± 0.02 | addition |
| CB(C)C(C)/C=C/[SiH3] | 0.16 ± 0.02 | -1.30 ± 0.02 | addition |
| C=CC(C[SiH3])B(C)C | 0.24 ± 0.02 | -1.18 ± 0.02 | addition |
| CBC(/C=C/[SiH3])CC | 1.02 ± 0.03 | -0.81 ± 0.02 |  |
| C=C[C@H](BC)[C@@H](C)[SiH3] | 1.11 ± 0.03 | -0.64 ± 0.02 |  |
| C/C=C/C([SiH3])B(C)C | 1.89 ± 0.03 | -1.52 ± 0.02 | addition |
| CB(C)C/C=C/C[SiH3] | 1.98 ± 0.03 | -1.33 ± 0.02 | addition |

* * *

Reactions of C=C/C=C\C(N)=O.S

| product | barrier (eV) | reaction energy (eV) | kind |
|---|---|---|---|
| C=C/C=C\C(N)(O)S | 1.45 ± 0.02 | 0.38 ± 0.02 | addition |
| NC(=O)C/C=C\CS | 1.70 ± 0.02 | -0.76 ± 0.02 | addition |
| NC(=O)C/C=C/CS | 2.12 ± 0.03 | -0.74 ± 0.02 | addition |
| NC(=O)/C=C\CCS | 2.42 ± 0.02 | -0.75 ± 0.02 | addition |
| C=CCC(S)C(N)=O | 2.68 ± 0.02 | -0.72 ± 0.02 | addition |

* * *

Reactions of C/C=C/[N+](=O)[O-].CBC

| product | barrier (eV) | reaction energy (eV) | kind |
|---|---|---|---|
| C/C=C/[NH+]([O-])OB(C)C | 0.83 ± 0.03 | -1.31 ± 0.03 | addition |
| CB(C)C(C)/C=[N+](/[O-])O | 1.81 ± 0.03 | -0.89 ± 0.03 | addition |

* * *

Reactions of C=C/C=C\C=C.C=P(C)(C)C

| product | barrier (eV) | reaction energy (eV) | kind |
|---|---|---|---|
| C=C/C=C\C1CP(C)(C)(C)C1 | 1.46 ± 0.04 | -0.27 ± 0.03 | [2+2] cycloaddition |
| C=C/C=C\C(C)CP(=C)(C)C | 1.53 ± 0.04 | -0.82 ± 0.03 | addition |

* * *

Reactions of C/C=C/C(F)(F)F.c1ccncc1

| product | barrier (eV) | reaction energy (eV) | kind |
|---|---|---|---|
| C[C@H]1[C@@H]2C=C[C@@H](N=C2)[C@@H]1C(F)(F)F | 1.31 ± 0.04 | -0.26 ± 0.04 | [4+2] cycloaddition |
| C[C@H]1[C@H]2C=C[C@H](N=C2)[C@@H]1C(F)(F)F | 1.38 ± 0.04 | -0.22 ± 0.04 | [4+2] cycloaddition |

* * *

Reactions of C/C=C\F.N

| product | barrier (eV) | reaction energy (eV) | kind |
|---|---|---|---|
| C/C=C\N.F | 2.00 ± 0.02 | -0.26 ± 0.02 |  |
| CCC(N)F | 2.50 ± 0.02 | -1.07 ± 0.02 | addition |
| CC(N)CF | 2.56 ± 0.02 | -0.70 ± 0.02 | addition |

* * *

Reactions of C=CCOCC(=C)[SiH3]

| product | barrier (eV) | reaction energy (eV) | kind |
|---|---|---|---|
| C=C([SiH3])C=O.C=CC | 1.90 ± 0.02 | -0.07 ± 0.02 | loss of propene |
| [SiH3]C1=COCCCC1 | 1.97 ± 0.02 | -1.08 ± 0.02 |  |
| C=C=C.C=CCO[SiH3] | 2.11 ± 0.03 | 0.20 ± 0.02 |  |
| [SiH3][C@]12CC[C@H]1COC2 | 2.20 ± 0.09 | -0.75 ± 0.02 |  |
| [SiH2]=C1CCCCOC1 | 2.27 ± 0.02 | -0.02 ± 0.02 |  |
| C=CCC(=C)[SiH3].C=O | 3.28 ± 0.09 | 0.43 ± 0.02 | loss of formaldehyde |